Calculated reactions (gas phase, electronic energies)

# C=Cn1oo[nH]c(=O)o1
  C=CN([O-])OC(=O)[NH+]=O   barrier 6 ± 3 kJ/mol


# CC(=O)N(N)OO
  CC(=O)O.NN=O   barrier 77 ± 9 kJ/mol
  CC(=O)[N+](=N)[O-].O   barrier 93 ± 9 kJ/mol
  CC(=O)[N+](N)([O-])O   barrier 98 ± 9 kJ/mol
  CC(=O)N=N.OO   barrier 172 ± 9 kJ/mol
  CC(=O)N=N.[O-][OH2+]   barrier 177 ± 2 kJ/mol


# CC/C=N\CC(=O)CC
  C/C=C1/CNC(CC)O1   barrier 202 ± 3 kJ/mol
  CC[C@@H]1N=C[C@@H](CC)O1   barrier 224 ± 3 kJ/mol
  CC/C=N\C=C(\O)CC   barrier 261 ± 3 kJ/mol
  C=N/C=C/C.CCC=O   barrier 266 ± 3 kJ/mol
  C=NCCC.CC=C=O   barrier 296 ± 3 kJ/mol
  C/C=C(/O)C/N=C\CC   barrier 298 ± 3 kJ/mol
  C=N/C=C\C.CCC=O   barrier 300 ± 3 kJ/mol
  C.C=C/N=C/C(=O)CC   barrier 323 ± 3 kJ/mol